Loss of hydrogen fluoride: 14 computed examples (electronic energies, gas phase; reactants and products apart; closed-shell steps only; from a machine-learned potential, ±0.7 kcal/mol)

reaction energy, barrier in kcal/mol
- FC(S)C1CC1.O=c1ooo[nH]cc1Cl → F.O=[NH+]/C=C(/Cl)C(=O)O[O-].S=CC1CC1: 5, 35
- CC(O)(F)C1CC1 → CC(=O)C1CC1.F: 8, 39
- O=C(O)[C@H]1CO[C@@H](F)N1 → F.O=C(O)C1COC=N1: 10, 40
- C[C@H](F)O[C@@H](S)[C@@](C)(N)F → C/C(N)=C(\S)OC(C)F.F: 18, 41
- C=C(S)O[C@H]([SiH3])[C@@H]([SiH3])[C@@H](O)F → C=C(S)O[C@H]([SiH3])[C@@H]([SiH3])C=O.F: 10, 46
- C[C@](CCl)(C1=CCC1)[C@H](O)F → CC(C=O)(CCl)C1=CCC1.F: 12, 47
- C=C(F)N(C)C(=N)F → C=C(F)N(C)C#N.F: 13, 53
- C[C@]1(F)OC[C@]1(CO)ON → C=C1OCC1(CO)ON.F: 22, 56
- CC(O)(F)C1CC1 → CC(O)=C1CC1.F: 31, 61
- C=CC(F)(CC)C(C)=N → C=C/C(=C\C)C(C)=N.F: 12, 62
- C=C(O)[C@](C)(Cl)C[C@](C)(F)Cl → C=C(Cl)CC(C)(Cl)C(=C)O.F: 15, 64
- C/C=C(\N)P(CC)CCCF → C=CCP(CC)/C(N)=C/C.F: 13, 64
- C=C[C@H](F)[C@@]1(O)CO1 → C=C=CC1(O)CO1.F: 24, 71
- C[C@]1(F)C[C@H]2OCO[C@@H]1O2 → CC1=C[C@H]2OCO[C@@H]1O2.F: 20, 74